Calculated reaction energies (gas phase, electronic energies; reactants and products apart; closed-shell steps only)

reaction, reaction energy (kJ/mol)
C#CNC(=O)C(=O)N=C(C)C -> C.C#CNC(=O)C(=O)N=C=C | 150 ± 3
CCOC(=O)C#CCO -> C=C.O=C(O)C#CCO | 79 ± 2
CCOC(=O)C#CCO -> CC=O.O=C=C=CCO | 101 ± 2
CCOC(=O)C#CCO -> CCOC(O)=C=C=CO | 116 ± 2
CCOC(=O)C#CCO -> CCO.O=C=C=C=CO | 185 ± 2
CCOC(=O)C#CCO -> CCOC(=O)/C=C1\CO1 | -9 ± 2
C/N=C(/C)CONC -> C/N=C(/C)CO.C=N | -70 ± 2
Cl/C=C/CBr.O=C=S -> O=C(S)C(Cl)/C=C/Br | 50 ± 2
Cl/C=C/CBr.O=C=S -> O=C(S)C(Cl)/C=C\Br | 46 ± 2
Cl/C=C/CBr.O=C=S -> O=C1SC[C@@H](Br)[C@@H]1Cl | -48 ± 2
Cl/C=C/CBr.O=C=S -> S=C1O[C@@H](CBr)[C@@H]1Cl | 79 ± 2
Cl/C=C/CBr.O=C=S -> OC(=S)C(Cl)/C=C/Br | 55 ± 2
Cl/C=C/CBr.O=C=S -> O=CSC(Cl)/C=C\Br | 66 ± 2
Cl/C=C/CBr.O=C=S -> O=CSC(Cl)/C=C/Br | 67 ± 2
CCC1(C(C)(C)C)CC(=O)S1 -> C=C(CC)C(C)(C)C.O=C=S | 8 ± 3
CCC1(C(C)(C)C)CC(=O)S1 -> C=C=O.CCC(=S)C(C)(C)C | 150 ± 3
CCC1(C(C)(C)C)CC(=O)S1 -> CCC1(C(C)(C)C)CS1.[C-]#[O+] | 65 ± 3
CCC1(C(C)(C)C)CC(=O)S1 -> CCC1(C(C)(C)C)C=C(O)S1 | 97 ± 3
CCC1(C(C)(C)C)CC(=O)S1 -> CC(C)(C)[C@@]12CC[C@@](O)(C1)S2 | 35 ± 3
CCC1(C(C)(C)C)CC(=O)S1 -> CCC(=S)CC(=O)C(C)(C)C | 32 ± 3
C/C=C(/C)NN(C)CO -> C/N=C/O.CCC(C)=N | -79 ± 3
C/C=C(/C)NN(C)CO -> C/C=C(/C)NNC.C=O | 93 ± 3
C/C=C(/C)NN(C)CO -> C=NCO.CCC(C)=N | -20 ± 3
C/C=C(/C)NN(C)CO -> C=CC(C)=N.CNCO | -10 ± 3
C/C=C(/C)NN(C)CO -> CC/C(C)=N/N(C)CO | -34 ± 3
C/C=C(/CC)N(C)C(C)N -> CC=N.CCC(CC)=NC | 36 ± 3
C/C=C(/CC)N(C)C(C)N -> C/C=C(/CC)NC.CC=N | 57 ± 3
C/C=C(/CC)N(C)C(C)N -> CC/C(=N\C)[C@@H](C)[C@@H](C)N | -39 ± 3
C/C=C(/CC)N(C)C(C)N -> C.C/C=C(/CC)N(C)C=N | 9 ± 3
C/C=C(/CC)N(C)C(C)N -> CCC1(CC)CC(N)N1C | -8 ± 3
C=C/C(=C/CC)CS -> CCC1CC=C1CS | 36 ± 2
C=C/C(=C/CC)CS -> C=CC1(CCC)CS1 | -3 ± 2
C=C/C(=C/CC)CS -> C=S.CC=C=CCC | 170 ± 2
C=C/C(=C/CC)CS -> C=CC(=C)/C=C\C.S | 86 ± 2